Lowest calculated barriers found (electronic energies, gas phase; products apart; closed-shell steps only; machine-learned potential)

product, barrier, reaction energy (kcal/mol)

Start: C=C(CS)C1NN1
C=C([CH-][NH+]=N)CS	34.7 ± 0.5	0.7 ± 0.5
C=C(CS)C(=N)N	46.6 ± 2.1	-46.1 ± 0.5
CC1(C2NN2)CS1	52.9 ± 0.5	-6.2 ± 0.5
C[C@]1(CS)[C@@H]2NN21	59.7 ± 0.5	16.8 ± 0.5
N=N.SCC1=CC1	92.0 ± 2.1	45.6 ± 0.5


Start: NC(N)C1C(=O)C1=O
NC(N)C=C=O.[C-]#[O+]	3.2 ± 0.6	-36.7 ± 0.6
NC1C=C([O-])C(=O)[NH2+]1	6.1 ± 0.6	-27.6 ± 0.6
NC(N)C(=C=O)C=O	48.3 ± 0.7	-43.5 ± 0.6


Start: C=C=NC#C/C=C(\Cl)SC
C#CN=C=C/C=C(\Cl)SC	70.2 ± 0.8	1.6 ± 0.7
CSC(Cl)=C=C=C1N=C1C	71.6 ± 0.7	17.4 ± 0.7
C=C=NC#CC(C)C(=S)Cl	75.6 ± 2.1	-1.9 ± 0.7
C=CN=C=C=C=C(Cl)SC	76.2 ± 0.7	3.4 ± 0.7
C=C=NC=C=CC1(Cl)CS1	80.9 ± 0.8	-2.3 ± 0.7


Start: O=CCC(=O)CBr
C=COC(=O)CBr	52.8 ± 0.5	1.2 ± 0.5
O=C/C=C(/O)CBr	59.9 ± 0.5	3.8 ± 0.5
OC1C/C(=C\Br)O1	61.0 ± 0.5	21.6 ± 0.5
O=C(/C=C/O)CBr	61.1 ± 0.5	2.8 ± 0.5
O=C/C=C(\O)CBr	61.5 ± 0.5	-3.9 ± 0.5
O=C1COC(Br)C1	65.4 ± 0.5	-2.8 ± 0.5
O=CC/C(O)=C\Br	67.3 ± 0.5	9.4 ± 0.5